Computed reactions, easiest found (electronic energies, gas phase; products apart; closed-shell steps only; from a machine-learned potential)

{"reactant": "CO[C@@H]1CC[C@H]1C(F)F", "reactions_kcal_mol": [{"product": "COC1CC/C1=C/F.F", "reaction_energy": 25.6, "barrier": 71.1, "error": 0.6, "type": "loss of hydrogen fluoride"}, {"product": "CC/C(=C/OC)C(F)F", "reaction_energy": -2.2, "barrier": 78.8, "error": 2.1}]}